[4+2] cycloaddition, calculated reaction energy (gas phase, no zero-point energy; relative to separate molecules)

(reaction energy; kJ/mol)
N=C(Br)C=S.S=CCCCl | ClCCC1NC(Br)=CSS1 | -178 ± 3
C=CN=C=O.NC1C=C1C=O | N[C@H]1C2=CO[C@@H](N=C=O)C[C@H]21 | -139 ± 3
C=CN=C=O.NC1C=C1C=O | N[C@H]1[C@@H]2CC=NC(=O)[C@]12C=O | -256 ± 3
COC#CC=N.C[C@H]1C=C[C@@H]1Br | COC1=C=CN[C@H]2[C@H](C)[C@@H](Br)[C@@H]12 | -132 ± 4
CNC(=S)N=O.NN1C/C1=C\P | CNC1=NO[C@]2(CN2N)[C@H](P)S1 | -197 ± 9
C=CN=C=O.NC1C=C1C=O | N[C@H]1C2=COC[C@H](N=C=O)[C@@H]21 | -118 ± 3
C=C=C(S)C=C.CSN=C=O | C=C1C(=O)N(SC)CC=C1S | -211 ± 3
N=C(Br)C=S.S=CCCCl | ClCCC1SC=C(Br)NS1 | -129 ± 3
C=CN(C)C=C.O=C=NC#CO | C=CN(C)C1CC(=O)N=C=C1O | -68 ± 4
C=C=CC1C=C1.C=N/C(S)=C/C | CC1C(S)=NCC/C1=C/C1C=C1 | -254 ± 4
C=C=CC1C=C1.C=N/C(S)=C/C | C=C1CN=C(S)[C@H](C)[C@@H]1C1C=C1 | -246 ± 4
C=C1CN=C1C.CC(=S)/C=N\Cl | CC1=C2CSC(C)(/C=N\Cl)N1C2 | +79 ± 4